Computed reactant, transition state and product (gas phase, no zero-point energy; ±0.6 kcal/mol)

CN(CCl)NNN → CN1C[NH+]([H-]Cl)NN1

Start (Å)
C 1.60 -0.67 -0.95
N 0.18 -0.67 -0.67
C -0.20 -1.29 0.52
Cl 0.61 -0.61 2.09
N -0.44 0.54 -1.09
N -0.61 1.59 -0.17
N -1.56 1.30 0.86
H 1.75 -0.43 -2.00
H 2.15 0.05 -0.34
H 2.00 -1.66 -0.75
H -1.26 -1.20 0.70
H 0.15 -2.32 0.54
H -1.37 0.30 -1.41
H 0.30 1.81 0.21
H -1.09 1.04 1.73
H -2.08 2.15 1.01

Saddle point (Å), 17 kcal/mol above the start
C 1.44 -0.75 -0.90
N 0.01 -0.52 -0.76
C -0.77 -1.23 -0.02
Cl 1.59 0.32 2.09
N -0.41 0.78 -1.15
N -0.48 1.57 0.08
N -1.13 0.88 1.10
H 1.65 -0.93 -1.95
H 1.98 0.13 -0.54
H 1.72 -1.59 -0.28
H -1.84 -1.09 -0.09
H -0.34 -2.05 0.53
H -1.38 0.69 -1.46
H 0.50 1.64 0.38
H -0.45 0.71 1.86
H -1.96 1.39 1.38

Product (Å), -8 kcal/mol from the start
C 1.26 -0.87 -0.90
N -0.19 -0.60 -0.97
C -0.87 -0.77 0.29
Cl 1.49 0.66 2.46
N -0.41 0.76 -1.31
N -0.39 1.52 -0.10
N -0.83 0.60 0.93
H 1.68 -0.67 -1.88
H 1.76 -0.27 -0.13
H 1.39 -1.92 -0.66
H -1.91 -1.05 0.14
H -0.36 -1.47 0.94
H -1.35 0.83 -1.68
H 0.59 1.67 0.14
H 0.01 0.63 1.74
H -1.75 0.89 1.26

Bond lengths, start to saddle to product (Å; atoms in order): C3-Cl4 1.89, 3.53, 3.51; C3-N7 2.95, 2.41, 1.51; Cl4-H15 2.40, 2.09, 1.65


CC=C=C(O)C(=S)C=O → CC#C/C(O)=C(\S)C=O ([1,5] hydrogen shift)

Start (Å)
C -0.43 2.41 -1.30
C 0.37 1.15 -1.47
C 0.51 0.23 -0.55
C 0.59 -0.68 0.40
O 1.57 -0.72 1.36
C -0.38 -1.77 0.53
S -1.32 -2.34 -0.67
C -0.62 -2.36 1.89
O -0.71 -1.68 2.88
H -0.87 2.46 -0.30
H -1.23 2.44 -2.04
H 0.20 3.28 -1.45
H 0.86 0.99 -2.43
H 2.10 0.07 1.28
H -0.79 -3.45 1.90

Saddle point (Å), 26 kcal/mol above the start
C -0.77 2.06 -1.83
C -0.08 1.11 -0.93
C 0.40 0.98 0.25
C 0.47 -0.09 1.14
O 1.30 -0.11 2.20
C -0.16 -1.27 0.72
S -1.08 -1.41 -0.70
C 0.24 -2.57 1.35
O 0.36 -2.73 2.53
H -1.15 2.91 -1.27
H -1.60 1.55 -2.32
H -0.09 2.41 -2.60
H -0.18 -0.12 -1.33
H 1.82 0.70 2.19
H 0.38 -3.39 0.62

Product (Å), -5 kcal/mol from the start
C -0.56 2.97 -1.37
C -0.25 1.77 -0.61
C -0.01 0.75 -0.01
C 0.33 -0.39 0.78
O 0.99 -0.13 1.93
C -0.00 -1.66 0.43
S -1.00 -1.93 -1.00
C 0.34 -2.84 1.25
O 1.11 -2.85 2.19
H -0.91 3.77 -0.71
H -1.34 2.76 -2.10
H 0.32 3.33 -1.90
H -0.08 -2.57 -1.73
H 1.09 0.82 2.00
H -0.17 -3.76 0.92

Changing bonds at start, saddle and product (Å; atoms numbered as listed): C2-H13 1.09, 1.29, 4.49; S7-H13 4.36, 1.69, 1.34


C[C@]1([C@@H](F)Cl)N=C1Br → C[C@@](Br)(C#N)[C@@H](F)Cl

Start (Å)
C 0.29 0.40 1.31
C -0.22 0.14 -0.07
C 0.79 -0.18 -1.13
F 1.85 0.67 -1.05
Cl 1.40 -1.84 -0.90
N -1.41 1.05 -0.60
C -1.60 -0.16 -0.34
Br -2.98 -1.39 -0.33
H 0.85 -0.46 1.67
H 0.95 1.27 1.31
H -0.54 0.59 1.99
H 0.37 -0.13 -2.12

Saddle point (Å), 35 kcal/mol above the start
C 0.24 0.24 1.35
C -0.18 0.10 -0.05
C 0.81 -0.34 -1.09
F 1.93 0.42 -0.96
Cl 1.22 -2.03 -0.82
N -1.79 1.63 -0.93
C -1.42 0.57 -0.50
Br -2.58 -1.31 -0.22
H 0.96 -0.54 1.61
H 0.75 1.20 1.45
H -0.61 0.22 2.02
H 0.42 -0.23 -2.10

Product (Å), -34 kcal/mol from the start
C 0.10 0.05 1.34
C -0.44 -0.05 -0.07
C 0.63 -0.43 -1.11
F 1.54 0.58 -1.14
Cl 1.45 -1.93 -0.71
N -1.50 2.23 -0.82
C -1.05 1.21 -0.50
Br -1.85 -1.40 -0.16
H 0.49 -0.91 1.66
H 0.89 0.79 1.36
H -0.70 0.36 2.02
H 0.19 -0.54 -2.10

Bond lengths, start to saddle to product (Å; atoms in order): C2-N6 1.58, 2.38, 2.62; C7-Br8 1.84, 2.22, 2.76; C2-Br8 3.16, 2.79, 1.95